Calculated reaction energies (gas phase, electronic energies; reactants and products apart; machine-learned potential, ±0.6 kcal/mol)

reaction, reaction energy (kcal/mol)
C/C=C(/CC)OC1=CCCO1>>CC=C=CC.O=C1CCCO1,3.1
C/C=C(/CC)OC1=CCCO1>>C/C=C(/CC)C1CCOC1=O,-31.4
COC1=C2OC2CN1>>COC1=[NH+]CC=C1[O-],-48.5
COC1=C2OC2CN1>>C=CC(=O)C(=N)OC,-64.5
COC(C)(CF)C(C)=N>>C/C(N)=C(\C)CF.C=O,13.7
COC(C)(CF)C(C)=N>>C=C(CF)C(C)=N.CO,17.4
COC(C)(CF)C(C)=N>>C=C(N)C(C)(CF)OC,4.3
COC(C)(CF)C(C)=N>>C.COC(C)(C#N)CF,7.2
COC(C)(CF)C(C)=N>>CC#N.COC(C)CF,6.0
F[C@]12C[C@H]1[C@@H]2Cl.O=C(O)C1=CN1>>OC(O)=C1N[C@@H]1[C@H]1[C@H]2[C@H](Cl)[C@]21F,-24.4
F[C@]12C[C@H]1[C@@H]2Cl.O=C(O)C1=CN1>>OC(O)=C1N[C@H]1[C@H]1[C@H]2[C@H](Cl)[C@]21F,-24.8